Calculated start, saddle point and product (gas phase, electronic energies; from a machine-learned potential, ±0.4 kcal/mol)

C=CC1=C(C)CCCO1 → C=C1CCCO/C1=C/C ([1,5] hydrogen shift)

Reactant (Å):
C 2.152 -2.155 -0.110
C 1.270 -1.635 0.746
C 0.209 -0.669 0.432
C 0.295 0.421 -0.352
C 1.539 0.811 -1.094
C -0.873 1.362 -0.497
C -1.946 1.089 0.547
C -2.123 -0.407 0.674
O -0.926 -1.021 1.128
H 2.151 -1.896 -1.159
H 2.887 -2.871 0.227
H 1.268 -1.970 1.777
H 2.425 0.318 -0.706
H 1.686 1.890 -1.021
H 1.462 0.574 -2.158
H -0.507 2.388 -0.409
H -1.294 1.277 -1.504
H -2.892 1.558 0.279
H -1.638 1.483 1.516
H -2.393 -0.839 -0.295
H -2.882 -0.675 1.404

Transition state (Å), 38.0 kcal/mol above it:
C 2.418 -1.430 -0.016
C 1.150 -1.599 0.585
C 0.013 -0.906 0.175
C 0.138 0.259 -0.593
C 1.332 0.510 -1.310
C -0.856 1.381 -0.397
C -1.834 1.081 0.728
C -2.243 -0.371 0.612
O -1.132 -1.220 0.859
H 2.555 -1.732 -1.048
H 3.269 -1.699 0.601
H 1.068 -2.069 1.557
H 2.269 -0.115 -0.442
H 1.501 1.549 -1.583
H 1.633 -0.176 -2.093
H -0.302 2.304 -0.212
H -1.408 1.535 -1.327
H -2.710 1.729 0.670
H -1.365 1.232 1.701
H -2.639 -0.572 -0.390
H -2.991 -0.654 1.348

Product (Å), at +3.9 kcal/mol:
C 2.610 -1.281 0.089
C 1.210 -1.527 0.552
C 0.124 -0.813 0.231
C 0.066 0.361 -0.662
C 0.612 0.347 -1.882
C -0.692 1.557 -0.130
C -1.801 1.110 0.836
C -2.173 -0.325 0.529
O -1.072 -1.180 0.815
H 2.941 -2.052 -0.611
H 3.297 -1.308 0.935
H 1.047 -2.349 1.240
H 2.709 -0.319 -0.406
H 0.554 1.214 -2.526
H 1.123 -0.528 -2.257
H 0.001 2.229 0.379
H -1.115 2.106 -0.972
H -2.672 1.758 0.757
H -1.451 1.148 1.867
H -2.468 -0.432 -0.520
H -2.983 -0.684 1.156

Bond lengths, start to saddle to product (Å; atoms in order): C5–H13 1.09, 1.42, 2.65; C1–H13 2.56, 1.39, 1.09